Computed reactions, easiest found (gas phase, electronic energies; products apart; from a machine-learned potential, ±1.8 kJ/mol)

Start: OC1CNCO1

| product | barrier (kJ/mol) | reaction energy (kJ/mol) |
|---|---|---|
| O=CCNCO | 181 | 24 |
| C=NCC(O)O | 211 | 28 |
| C1=COCN1.O | 301 | 89 |
| O/C=C/NCO | 349 | 70 |
| CNCOC=O | 350 | -24 |